Isomers by computed energy, kJ/mol (gas phase, no zero-point energy; best shapes found; from a machine-learned potential)

| isomer | energy |
|---|---|
| C[C@H]1N[C@@](N)(CN)O[C@H]1NO | 0 |
| C/C=N/C(N)(CN)OCNO | 66 ± 3 |
| C[C@H]1N[C@](N)(OCNO)[C@@H]1N | 86 ± 3 |

| isomer | energy |
|---|---|
| C=C[C@H]1CC(=C)C[C@H]1C | 0 |
| C#CCC(C=C)C(C)C | 119 ± 2 |
| C#C[C@H]1[C@H](C)[C@@H]1C(C)C | 131 ± 2 |
| CC(C)C1CC#CCC1 | 183 ± 2 |
| CC(C)[C@H]1C=C=C[C@@H]1C | 248 ± 8 |